Retro-[4+2] cycloaddition, calculated (gas phase, electronic energies; products apart; closed-shell steps only)

(reaction energy, barrier; kJ/mol)
- CC1=C(C#N)C(C)(C)CCO1 → C=C.CC(=O)C(C#N)=C(C)C: 130 ± 3, 232 ± 3
- C=C1OC(F)=C=C(F)S1 → C=C=O.FC#CC(F)=S: 85 ± 3, 166 ± 3
- CN1NCC=CS1 → C=CC=S.CN=N: 79 ± 2, 140 ± 2
- CC1=NC(=S)SC([SiH3])C1 → C=C(C)N=C=S.[SiH3]C=S: 139 ± 3, 187 ± 3
- C[C@@H]1C[C@@H](N)C(N)=C=N1 → C=CC.N#C/C(N)=C/N: -91 ± 3, 80 ± 3
- CC1OCC=NS1 → C=CN=S.CC=O: 159 ± 9, 206 ± 9
- O=C1O[C@@H]2C[C@H]1C=N2 → C1=CN=CC1.O=C=O: -50 ± 2, 113 ± 2
- C[C@@H]1C=C(O)[C@H](F)N=N1 → C/C=C\C(O)=C/F.N#N: -134 ± 3, 96 ± 3
- COC1=C(F)SS[C@@H](C)[C@H]1N → CC=S.CO/C(=C\N)C(F)=S: 97 ± 3, 132 ± 3
- CC1(N)CSC=NN1 → C=C(C)N.N=NC=S: 205 ± 2, 222 ± 2
- FC1=C=NSCO1 → C=S.N#CC(=O)F: -178 ± 2, 15 ± 2
- CCC1=COCCC1=O → C=C.CCC(=C=O)C=O: 142 ± 2, 257 ± 2